Calculated reaction path (gas phase, electronic energies; ±0.7 kcal/mol)

C=N[C@](C)(N)[C@@](C)(F)[SiH2]C → CN1[Si@@H](C)[C@](C)(F)[C@@]1(C)N

25
reactant, positions in Å
C -0.530 2.296 1.301
N -0.719 1.097 0.936
C -0.354 0.663 -0.422
C -0.124 1.784 -1.426
N -1.420 -0.186 -0.938
C 0.915 -0.201 -0.233
C 1.328 -0.935 -1.492
F 1.964 0.709 0.074
Si 0.874 -1.358 1.296
C -0.679 -2.381 1.453
H -0.795 2.571 2.316
H -0.113 3.071 0.662
H -0.002 1.361 -2.419
H -0.990 2.447 -1.443
H 0.762 2.367 -1.187
H -1.781 -0.760 -0.185
H -2.189 0.404 -1.234
H 0.557 -1.645 -1.782
H 1.485 -0.240 -2.316
H 2.260 -1.470 -1.311
H 1.118 -0.572 2.518
H 2.024 -2.269 1.092
H -0.916 -2.901 0.524
H -0.539 -3.137 2.227
H -1.528 -1.762 1.741

25
transition state, 50.6 kcal/mol above the reactant
C -0.070 1.255 1.565
N -0.875 0.649 0.631
C -0.344 0.638 -0.749
C 0.019 1.998 -1.317
N -1.346 0.048 -1.624
C 0.866 -0.329 -0.620
C 1.069 -1.361 -1.697
F 2.063 0.431 -0.552
Si 0.515 -0.839 1.183
C -0.773 -1.866 2.044
H -0.529 1.356 2.546
H 0.563 2.105 1.304
H 0.403 1.884 -2.329
H -0.876 2.619 -1.347
H 0.779 2.505 -0.729
H -1.721 -0.781 -1.173
H -2.129 0.692 -1.657
H 0.213 -2.029 -1.772
H 1.196 -0.873 -2.662
H 1.957 -1.949 -1.472
H 0.970 0.513 1.991
H 1.812 -1.478 1.613
H -1.304 -2.453 1.290
H -0.331 -2.550 2.767
H -1.516 -1.230 2.519

25
product, -21.6 kcal/mol relative to the reactant
C -1.046 1.608 1.312
N -0.412 0.497 0.650
C 0.240 0.678 -0.674
C 1.339 1.730 -0.655
N -0.666 0.993 -1.755
C 0.834 -0.775 -0.746
C 0.077 -1.714 -1.652
F 2.165 -0.767 -1.170
Si 0.493 -0.885 1.120
C -0.470 -2.295 1.849
H -1.581 1.253 2.193
H -1.780 2.080 0.655
H 1.846 1.763 -1.615
H 0.905 2.711 -0.452
H 2.072 1.511 0.119
H -1.530 0.478 -1.660
H -0.889 1.979 -1.765
H -0.969 -1.784 -1.350
H 0.118 -1.359 -2.681
H 0.512 -2.710 -1.596
H -0.337 2.377 1.635
H 1.693 -0.652 1.964
H -1.310 -2.571 1.213
H 0.167 -3.170 1.986
H -0.863 -2.022 2.830

Bond lengths, start to saddle to product (Å; atoms in order): Si9–H21 1.47, 1.64, 3.40; C1–H21 3.52, 1.35, 1.09; N2–Si9 2.95, 2.11, 1.72


CCOC(=O)N(C)OCC → C=C.CCON(C)C(=O)O (loss of ethylene)

23
reactant, positions in Å
C -2.529 -1.422 1.696
C -1.304 -1.981 1.011
O -0.479 -0.929 0.476
C -0.884 -0.451 -0.706
O -1.845 -0.845 -1.326
N -0.009 0.498 -1.196
C -0.500 1.431 -2.189
O 0.774 1.151 -0.236
C 2.098 0.616 -0.263
C 2.899 1.387 0.757
H -2.243 -0.715 2.473
H -3.171 -0.922 0.976
H -3.093 -2.233 2.157
H -0.653 -2.492 1.715
H -1.576 -2.661 0.208
H 0.351 1.832 -2.734
H -1.049 2.248 -1.720
H -1.150 0.891 -2.867
H 2.510 0.729 -1.269
H 2.057 -0.445 -0.016
H 2.924 2.446 0.509
H 3.921 1.012 0.780
H 2.464 1.271 1.747

23
transition state, 51.5 kcal/mol above the reactant
C -2.862 -1.582 1.485
C -1.535 -1.774 1.883
O -0.284 -0.989 0.602
C -0.829 -0.323 -0.316
O -2.033 -0.475 -0.705
N -0.066 0.601 -1.006
C -0.713 1.673 -1.734
O 1.035 1.074 -0.285
C 2.216 0.384 -0.697
C 3.358 0.983 0.085
H -3.430 -0.818 1.998
H -2.566 -1.044 0.310
H -3.414 -2.460 1.174
H -1.082 -1.142 2.630
H -1.055 -2.728 1.737
H 0.007 2.095 -2.430
H -1.065 2.455 -1.058
H -1.552 1.258 -2.278
H 2.350 0.517 -1.773
H 2.098 -0.678 -0.483
H 3.449 2.047 -0.122
H 4.291 0.494 -0.187
H 3.196 0.850 1.153

23
product, 14.3 kcal/mol relative to the reactant
C -3.639 -2.196 1.607
C -2.399 -2.422 2.043
O 0.144 -0.642 0.878
C -0.423 -0.068 -0.018
O -1.707 -0.283 -0.360
N 0.170 0.830 -0.878
C -0.590 1.854 -1.566
O 1.358 1.355 -0.364
C 2.465 0.579 -0.830
C 3.701 1.176 -0.208
H -4.163 -1.281 1.848
H -2.034 -0.974 0.236
H -4.165 -2.919 1.001
H -1.864 -1.699 2.642
H -1.875 -3.335 1.799
H 0.015 2.232 -2.384
H -0.846 2.674 -0.895
H -1.495 1.407 -1.962
H 2.497 0.626 -1.921
H 2.323 -0.455 -0.520
H 3.809 2.221 -0.487
H 4.582 0.633 -0.551
H 3.650 1.106 0.876

Bond lengths, start to saddle to product (Å; atoms in order): C1–H12 1.09, 1.33, 2.44; C2–O3 1.44, 1.95, 3.32; O5–H12 2.66, 1.28, 0.97